Isomers by computed energy, kcal/mol (gas phase, no zero-point energy; best shapes found)

isomer,energy
C=C[C@@H]1C[C@H]1C(C)=O,0.0
C=C[C@@H]1C[C@H]1CC=O,10.7 ± 0.3
C/C=C\C=C\C1CO1,20.7 ± 0.3
C=C[C@@H]1C[C@H]1[C@@H]1CO1,31.4 ± 0.3

isomer,energy
C=NNCC(C)(S)Br,0.0
C/N=[NH+]/CC(C)([S-])Br,25.6 ± 0.6
C=NNC[C-](C)[SH+]Br,30.0 ± 0.6

isomer,energy
CCCC(N)C(N)=O,0.0
CCCC(N)C(=N)O,12.9 ± 0.6
N[C@@H]1CCC[C@]1(N)O,17.4 ± 0.6
CCC/C(N)=C(\N)O,21.3 ± 0.6
CCC/C(N)=C(/N)O,23.6 ± 0.6
CCC[C@@H]1N[C@]1(N)O,34.6 ± 0.6

isomer,energy
CC(=O)[C@@H]1C[C@H]1C=O,0.0
C[C@H](C=C=O)[C@H]1CO1,27.0 ± 0.3
O=C=CCCC1CO1,28.0 ± 0.3
C=C(/C=C\O)C1CO1,30.8 ± 0.3
O=C[C@@H]1C[C@H]1[C@H]1CO1,31.0 ± 0.3
O=CC1C/C1=C/CO,31.8 ± 0.3
O/C=C/C/C=C1/CO1,43.9 ± 0.3

isomer,energy
O=C1CP=C(CCl)C1,0.0
O=C1CCC(CCl)=P1,1.5 ± 0.6
C/C(CCl)=P\C=C=O,17.8 ± 0.6
C=C1OCC(CCl)=P1,19.1 ± 0.6
C=C(CCl)PC=C=O,22.3 ± 0.6
C=C(CCl)P1CC1=O,35.8 ± 0.6

isomer,energy
CO/C(C)=C\CC(=O)O,0.0
C=CC(CC(=O)O)OC,3.7 ± 0.4
C=C(COC)CC(=O)O,4.2 ± 0.4
CO[C@@H]1C[C@@H]1CC(=O)O,10.9 ± 0.4

isomer,energy
NPC/C(O)=C/O,0.0
C=C(O)C(O)PN,0.4 ± 0.5
C[C@@]1(O)[C@@H](O)P1N,4.0 ± 0.5
C[C@@]1(O)O[C@@H]1PN,8.2 ± 0.5

isomer,energy
N#C[C@@H]1C[C@H]1CC(=O)O,0.0
C=C(C=C=N)CC(=O)O,16.3 ± 0.6
N=C=CC/C=C\C(=O)O,20.8 ± 0.6
OC1(O)CC2CC2=C=N1,72.4 ± 0.6

isomer,energy
CC(N)S(C)(=O)=O,0.0
C=S(=O)(O)C(C)N,45.7 ± 0.5
CC(N)=S(C)(=O)O,53.5 ± 0.5

isomer,energy
CC(/C=C/O)c1ccc(Cl)cc1,0.0
C/C(=C/c1ccc(Cl)cc1)CO,0.9 ± 0.8
OC[C@@H]1C[C@H]1c1ccc(Cl)cc1,8.3 ± 0.8
C[C@@H](c1ccc(Cl)cc1)[C@@H]1CO1,13.3 ± 0.8
Clc1ccc(CCC2CO2)cc1,13.4 ± 0.8